Isomers by computed energy, kcal/mol (gas phase, electronic energies; best shapes found; from a machine-learned potential, ±0.6 kcal/mol)

C/C(=N\OCC=O)C(C)CO  0.0
CC(=O)[C@@](C)(N=O)[C@H](C)CO  2.1
C[C@H](CO)[C@@](C)(CC=O)N=O  9.4
C[C@H](CO)[C@](C)(N=O)[C@@H]1CO1  29.9

---

C[C@H]1NCOC[C@]1(C)N=O  0.0
C=CNCOC/C(C)=N/O  2.5
C/C=N\COC/C(C)=N\O  3.3
C=N[C@H](C)[C@](C)(CO)N=O  12.1
CC1=[NH+]COCC1(C)N[O-]  22.4

---

BS/C=N/CC=O  0.0
[BH3-]/[S+]=C1/N=CCO1  18.2
[BH3-][S+]=C=NCC=O  25.3

---

BOC(F)(C=C)OC  0.0
COC1(F)CBCO1  9.1
B[C@H]1CO[C@@]1(F)OC  36.3

---

COC1(C)NCOCS1  0.0
CO/C(C)=N\COCS  8.0
C=C(OC)SCOCN  19.4

---

CCC1N=C(F)C(=O)O1  0.0
O=C1CCC(/N=C/F)O1  0.3
OC1=NC(F)=C(O)CC1  8.0
O=C1CCC(O)N=C1F  8.8
OC1=CCC(O)N=C1F  14.7
N=C(F)C(=O)CCC=O  14.9
CCC(=O)/C(F)=N\C=O  15.9